Isomers by computed energy, kJ/mol (electronic energies, gas phase; best shapes found)

| isomer | energy |
|---|---|
| CCCC(O)C(=O)O | 0 |
| CCCC(O)=C(O)O | 110 ± 1 |
| CCCC1OC1(O)O | 134 ± 1 |

| isomer | energy |
|---|---|
| CC(C)(S)C=O | 0 |
| CSC(C)C=O | 11 ± 2 |
| CS/C(C)=C\O | 29 ± 2 |

| isomer | energy |
|---|---|
| C=C1CC(CC(=O)O)C(=O)O1 | 0 |
| C#CCC(CC(=O)O)C(=O)O | 101 ± 2 |
| C#CCC(CC(=O)O)=C(O)O | 187 ± 2 |
| C#CCC1C=C(O)OC1(O)O | 242 ± 2 |

| isomer | energy |
|---|---|
| NSC(=O)NC(=S)C(N)F | 0 |
| NS[C@@]1(O)NC(=S)[C@@H](F)N1 | 25 ± 3 |
| NSC(=O)N/C(S)=C(\N)F | 28 ± 3 |
| NSC(=O)/N=C(/S)C(N)F | 39 ± 3 |
| NS/C(O)=N\C(=S)C(N)F | 57 ± 3 |